Computed reactions, easiest found (gas phase, no zero-point energy; reactants and products apart; machine-learned potential)

# CCC(CCl)SC
→ CCC(Cl)CSC: barrier 46.4 ± 0.5 kcal/mol, ΔE -1.3 ± 0.5 kcal/mol
→ C=C(CC)SC.Cl: barrier 60.7 ± 0.5 kcal/mol, ΔE 15.7 ± 0.5 kcal/mol
→ CCCC(Cl)SC: barrier 75.1 ± 0.5 kcal/mol, ΔE 0.0 ± 0.5 kcal/mol
→ CC/C=C/Cl.CS: barrier 75.5 ± 0.5 kcal/mol, ΔE 24.4 ± 0.5 kcal/mol

# CC(C)[C@]1(C)C[C@@H](O)N1
→ CC(C)C(C)(N)CC=O: barrier 39.8 ± 0.6 kcal/mol, ΔE -7.6 ± 0.6 kcal/mol
→ CC(C)C1(C)CC=N1.O: barrier 57.0 ± 0.6 kcal/mol, ΔE 14.4 ± 0.6 kcal/mol
→ C=C(C)C(C)C.N=CO: barrier 63.2 ± 2.1 kcal/mol, ΔE 6.4 ± 0.6 kcal/mol
→ C=CO.CC(=N)C(C)C: barrier 66.2 ± 2.1 kcal/mol, ΔE 14.5 ± 0.6 kcal/mol
→ CC(C)C(C)(C)NC=O: barrier 74.8 ± 2.1 kcal/mol, ΔE -23.8 ± 0.6 kcal/mol

# CC(=N)/C=C/F.NC1NN=CO1
→ C/C(N)=C/[C@H](F)N1N=CO[C@@H]1N: barrier 18.7 ± 0.9 kcal/mol, ΔE -24.3 ± 0.8 kcal/mol
→ CC1=C[C@H](F)N2N[C@@H](N)O[C@@H]2N1: barrier 24.7 ± 0.8 kcal/mol, ΔE -20.5 ± 0.8 kcal/mol
→ C/C(N)=C/[C@H](F)C1=NN[C@H](N)O1: barrier 39.1 ± 0.9 kcal/mol, ΔE -22.4 ± 0.9 kcal/mol

# N=CCC(O)SS
→ NC1CC(O)S1=S: barrier 23.7 ± 0.5 kcal/mol, ΔE 3.1 ± 0.5 kcal/mol
→ N[C@H]1C[C@@H](O)SS1: barrier 28.8 ± 0.5 kcal/mol, ΔE -14.6 ± 0.5 kcal/mol
→ C=CN.O=CSS: barrier 41.5 ± 0.5 kcal/mol, ΔE 12.0 ± 0.5 kcal/mol
→ N=C/C=C/SS.O: barrier 67.2 ± 0.5 kcal/mol, ΔE 10.3 ± 0.5 kcal/mol

# CC[BH-]1O[OH+]1
→ CC.O=BO: barrier 27.4 ± 2.0 kcal/mol, ΔE -102.3 ± 0.3 kcal/mol
→ CCB1OO1.[H][H]: barrier 30.0 ± 0.3 kcal/mol, ΔE -7.2 ± 0.3 kcal/mol
→ B1OO1.CC: barrier 36.2 ± 0.4 kcal/mol, ΔE -9.2 ± 0.3 kcal/mol

# FCCC1=CSC1
→ C=C(C=S)CCF: barrier 28.5 ± 0.5 kcal/mol, ΔE -5.0 ± 0.5 kcal/mol
→ C=CC1=CSC1.F: barrier 61.2 ± 0.5 kcal/mol, ΔE 8.4 ± 0.5 kcal/mol
→ FCC/C=C1\CS1: barrier 105.3 ± 0.6 kcal/mol, ΔE 6.0 ± 0.5 kcal/mol

# C1=C[C@@H]2C[C@H]1O2.COC(=O)CS
→ CO/C(=C/S)O[C@H]1C[C@H]2C[C@@H]1O2: barrier 42.4 ± 0.9 kcal/mol, ΔE -5.9 ± 0.8 kcal/mol

# C=N/C(Br)=C/CCC
→ CCCC1CN=C1Br: barrier 34.1 ± 0.6 kcal/mol, ΔE -0.9 ± 0.6 kcal/mol
→ CCCC=C=NCBr: barrier 40.8 ± 0.6 kcal/mol, ΔE 3.3 ± 0.6 kcal/mol
→ C=C.C=CC(Br)N=C: barrier 63.6 ± 0.6 kcal/mol, ΔE 25.8 ± 0.6 kcal/mol
→ C/N=C(/Br)[C@H]1C[C@H]1C: barrier 67.0 ± 0.6 kcal/mol, ΔE 2.5 ± 0.6 kcal/mol
→ C/N=C(/Br)[C@H]1C[C@@H]1C: barrier 68.0 ± 0.6 kcal/mol, ΔE 1.0 ± 0.6 kcal/mol
→ CC1CCC(Br)=NC1: barrier 72.6 ± 2.1 kcal/mol, ΔE -27.6 ± 0.6 kcal/mol

# C=C=C(CN)C(Cl)OC
→ C=C/C(=C\Cl)CN.C=O: barrier 51.6 ± 0.7 kcal/mol, ΔE 0.3 ± 0.6 kcal/mol
→ C=C/C(=C/Cl)CN.C=O: barrier 52.2 ± 0.6 kcal/mol, ΔE 1.1 ± 0.6 kcal/mol
→ C=N.CC#CC(Cl)OC: barrier 56.1 ± 0.6 kcal/mol, ΔE 25.6 ± 0.6 kcal/mol
→ CO[C@H](Cl)[C@H]1C=CNC1: barrier 78.2 ± 0.6 kcal/mol, ΔE -27.0 ± 0.6 kcal/mol

# CC#CSCN(C)C
→ CC(=C=S)CN(C)C: barrier 32.4 ± 0.6 kcal/mol, ΔE -11.2 ± 0.6 kcal/mol

# CCC1(O)CCS1
→ CCC(=O)CCS: barrier 38.2 ± 0.5 kcal/mol, ΔE -7.0 ± 0.5 kcal/mol
→ C/C=C(\O)CCS: barrier 45.7 ± 0.6 kcal/mol, ΔE 2.9 ± 0.5 kcal/mol
→ C/C=C(/O)CCS: barrier 48.6 ± 0.5 kcal/mol, ΔE 3.7 ± 0.5 kcal/mol
→ C=C(O)CC.C=S: barrier 49.4 ± 0.5 kcal/mol, ΔE 30.8 ± 0.5 kcal/mol
→ C=C.CCC(O)=S: barrier 69.0 ± 0.5 kcal/mol, ΔE 15.7 ± 0.5 kcal/mol
→ CCSC(=O)CC: barrier 82.1 ± 0.5 kcal/mol, ΔE -14.8 ± 0.5 kcal/mol

# C/C(F)=C(\C(=O)F)C1CC1
→ C=C(F)/C(=C(\O)F)C1CC1: barrier 39.9 ± 0.7 kcal/mol, ΔE 20.9 ± 0.7 kcal/mol
→ C=C/C=C(/C(=O)F)C(C)F: barrier 60.7 ± 2.1 kcal/mol, ΔE -7.1 ± 0.7 kcal/mol
→ C=C=C(C(=O)F)C1CC1.F: barrier 78.6 ± 0.7 kcal/mol, ΔE 26.3 ± 0.7 kcal/mol
→ CC(F)=C=CCCC(=O)F: barrier 82.9 ± 0.7 kcal/mol, ΔE 7.8 ± 0.7 kcal/mol
→ CC1=C(C(=O)F)C1CCF: barrier 110.1 ± 0.7 kcal/mol, ΔE 23.9 ± 0.7 kcal/mol